Computed reactions, easiest found (gas phase, electronic energies; reactants and products apart; closed-shell steps only)

C/N=C/c1ccc(C)cc1.F

| product | reaction energy (kcal/mol) | barrier (kcal/mol) | kind |
|---|---|---|---|
| CN/C=C1/C=CC(C)=CC1F | 17.9 ± 0.8 | 26.4 ± 0.8 | addition |
| C/N=C/C1=CC=C(C)C(F)C1 | 16.7 ± 0.8 | 59.9 ± 0.8 | addition |
| C/N=C/C1=CC=C(C)CC1F | 17.0 ± 0.8 | 60.2 ± 0.8 | addition |
| C/N=C/C1(F)C=CC(C)=CC1 | 23.3 ± 0.8 | 62.1 ± 0.8 | addition |
| C/N=C/[C@H]1C=CC(C)=C[C@@H]1F | 24.7 ± 0.8 | 62.8 ± 0.8 | addition |

COCC/N=C/OC(C)=O

| product | reaction energy (kcal/mol) | barrier (kcal/mol) | kind |
|---|---|---|---|
| C=C/N=C/OC(C)=O.CO | 13.9 ± 0.7 | 72.8 ± 0.7 | loss of methanol |
| C=C(O)O/C=N/CCOC | 24.0 ± 0.7 | 75.9 ± 0.7 | [1,3] hydrogen shift |

C=C1/C(=C(\C)Cl)CCN1C

| product | reaction energy (kcal/mol) | barrier (kcal/mol) | kind |
|---|---|---|---|
| C=C(Cl)C1=C(C)N(C)CC1 | 1.0 ± 0.7 | 37.2 ± 0.7 | [1,5] hydrogen shift |
| C=C(Cl)[C-]1CC[NH+](C)C1=C | 48.7 ± 0.7 | 73.6 ± 0.7 | [1,5] hydrogen shift |
| [CH-]=C1/C(=C(\C)Cl)CC[NH+]1C | 62.4 ± 0.7 | 74.2 ± 0.7 | [1,3] hydrogen shift |
| C=C/C(CCN=C)=C(\C)Cl | 15.7 ± 0.7 | 91.0 ± 2.1 |  |

CO/C=N/CS(C)=O

| product | reaction energy (kcal/mol) | barrier (kcal/mol) | kind |
|---|---|---|---|
| CO/C=N/[CH-][S+](C)O | 27.8 ± 0.6 | 50.4 ± 0.6 | [1,3] hydrogen shift |
| [CH2-][S+](O)C/N=C/OC | 29.3 ± 0.6 | 51.5 ± 0.6 | [1,3] hydrogen shift |
| C=NCOC.C=S=O | 31.3 ± 0.6 | 52.6 ± 0.6 |  |
| [CH2-][S+]1CNC(OC)O1 | 24.0 ± 0.6 | 53.5 ± 0.6 |  |
| COC1N[CH-][S+](C)O1 | 36.6 ± 0.6 | 87.6 ± 0.6 |  |
| COC#N.[CH2-][S+](C)O | 47.5 ± 0.6 | 97.5 ± 0.6 |  |

BO.C/N=C/S(C)(=O)=O

| product | reaction energy (kcal/mol) | barrier (kcal/mol) | kind |
|---|---|---|---|
| CNC=S(C)(=O)OBO | -13.0 ± 0.6 | 30.3 ± 0.6 | addition |
| BOC(NC)S(C)(=O)=O | -11.9 ± 0.6 | 39.9 ± 0.6 | addition |

C=NCc1ccc(Cl)cc1.F

| product | reaction energy (kcal/mol) | barrier (kcal/mol) | kind |
|---|---|---|---|
| F.[CH]NCc1ccc(Cl)cc1 | 34.6 ± 0.8 | 25.1 ± 0.8 |  |
| FCNCc1ccc(Cl)cc1 | -15.3 ± 0.8 | 27.2 ± 0.8 | addition |
| C=NCC1(F)C=CC(Cl)=CC1 | 18.0 ± 0.8 | 59.5 ± 0.8 | addition |
| C=NCC1=CC=C(Cl)C(F)C1 | 18.9 ± 0.8 | 63.2 ± 0.8 | addition |
| C=NCC1=CC=C(Cl)CC1F | 17.6 ± 0.8 | 63.8 ± 0.8 | addition |
| C=NCC1=CCC(F)(Cl)C=C1 | 17.3 ± 0.8 | 64.5 ± 0.8 | addition |
| C=NC[C@H]1C=CC(Cl)=C[C@@H]1F | 20.5 ± 0.8 | 65.0 ± 0.8 | addition |